Partners for CC(=N)S(C)(=O)=O: lowest calculated barriers found (electronic energies, gas phase; reactants and products apart; closed-shell steps only; machine-learned potential, ±0.6 kcal/mol)

- 2-methoxybutadiene → COC1=CCNC(C)(S(C)(=O)=O)C1 (barrier 20.2 kcal/mol, reaction energy -36.2 kcal/mol)
- hydrogen bromide → CC(=N)Br.CS(=O)O (barrier 31.6 kcal/mol, reaction energy +2.0 kcal/mol)
- hydrogen sulfide → CC(NS)=S(C)(=O)O (barrier 47.6 kcal/mol, reaction energy +44.0 kcal/mol)
- phosphine → CC(N)(P)S(C)(=O)=O (barrier 48.4 kcal/mol, reaction energy -22.3 kcal/mol)
- aniline → CC(NNc1ccccc1)=S(C)(=O)O (barrier 60.6 kcal/mol, reaction energy +55.5 kcal/mol)